Loss of propene: 6 computed examples (gas phase, electronic energies; products apart; closed-shell steps only; from a machine-learned potential, ±0.5 kcal/mol)

barrier, reaction energy in kcal/mol
- C=CCO/C=C/[N+](=O)[O-] → C=CC.O=C=C[N+](=O)[O-]: 44, 10
- C=CCO/C=C/C1CO1 → C=CC.O=C=CC1CO1: 49, 5
- C=C/C=C/OCC=C → C=CC.C=CC=C=O: 50, 6
- C=CCC1C=COC1 → C=CC.c1ccoc1: 50, 4
- C=CCO/C=C/COC → C=CC.COCC=C=O: 51, 4
- CC(C)C1C=COC1 → C1=CCOC1.C=CC: 67, 29